Isomers, calculated energies in kJ/mol (gas phase, no zero-point energy; best shapes found; machine-learned potential, ±3 kJ/mol)

COC1(F)CCC(C)=NC1 < CO[C@@]1(F)CC[C@]2(C)N[C@@H]21 < COC1(F)[CH-][NH+]=C(C)CC1 < C=C1N[C@@H]1[C@](F)(CC)OC
0, 65, 141, 184

C=C1CN(N)P(C)N1 < C=C1CN(P(C)N)N1 < C#CCN(N)P(C)N
0, 76, 103

CO[C@@H](C)[C@H]1N=CO[C@@H]1C < C=C[C@H](NC=O)[C@H](C)OC < CC/C(=N\C=O)C(C)OC
0, 9, 22

CS(=O)(=O)CC(Cl)CN < CS(=O)(=O)C(Cl)CCN < CS(=O)(O)=CC(Cl)CN < CS1(=O)(O)CC(Cl)CN1 < C=S(=O)(O)CC(Cl)CN < CS(=O)(=O)C[C-](Cl)C[NH3+] < CS1(=O)(O)CC1(Cl)CN
0, 16, 172, 186, 198, 240, 304

CC(CN)c1ccc(Cl)cc1 < CC(CN)=C1C=CC(Cl)C=C1 < C[C@@H]1CN[C@H]2C=C(Cl)C=C[C@H]12 < C[C@@H]1[C@@H](N)[C@]12C=C[C@H](Cl)C=C2 < NC[C@@H]1C[C@]12C=C[C@H](Cl)C=C2 < C[C@@H]1CN[C@@]12C=CC(Cl)=CC2 < C[C@@H]1CN[C@@]2(Cl)C=CC1=CC2
0, 116, 122, 154, 165, 174, 240

CC(CN)c1ccc(F)cc1 < C[C@@H]1CN[C@@H]2CC(F)=CC=C12 < C[C@@H]1CN[C@H]2C=C(F)C=C[C@H]12
0, 90, 122